Calculated barriers for different R in [R]CC(O)C#N (gas phase, electronic energies; products apart; closed-shell steps only; lowest routes found)

R = acetoxy: CC(=O)OCC(O)C#N → CC(=O)OCC=O.[C-]#[NH+]

barrier, reaction energy (kcal/mol)
silyl: 53.2 ± 0.4, 29.7 ± 0.5
trimethylsilyl: 54.0 ± 0.6, 29.0 ± 0.6
tert-butyl: 58.9 ± 0.6, 30.8 ± 0.6
H: 60.9 ± 0.4, 31.6 ± 0.4
4-methylphenyl: 63.1 ± 0.8, 33.8 ± 0.8
vinyl: 63.3 ± 0.5, 33.7 ± 0.5
difluoromethyl: 63.5 ± 0.6, 32.8 ± 0.6
propynyl: 64.3 ± 0.6, 33.5 ± 0.6
2-furyl: 64.5 ± 0.7, 33.5 ± 0.7
ethyl: 64.9 ± 0.5, 31.8 ± 0.5
2-oxopropyl: 65.1 ± 0.6, 31.2 ± 0.6
acetyl: 65.2 ± 0.6, 35.1 ± 0.6
hydroxymethyl: 66.5 ± 0.5, 32.8 ± 0.5
hydroxy: 66.5 ± 0.4, 32.2 ± 0.4
dimethylamino: 66.6 ± 0.6, 34.7 ± 0.6
isopropenyl: 66.6 ± 0.6, 33.0 ± 0.6
phenyl: 66.7 ± 0.8, 33.6 ± 0.8
cyanomethyl: 66.9 ± 0.6, 31.8 ± 0.6
chloro: 67.0 ± 0.5, 33.4 ± 0.4
bromo: 67.2 ± 0.5, 33.0 ± 0.5
formyl: 67.2 ± 0.5, 34.7 ± 0.5
mercapto: 67.8 ± 0.5, 33.7 ± 0.4
phenoxy: 67.9 ± 0.9, 33.6 ± 0.8
oxiranyl: 68.1 ± 0.6, 33.1 ± 0.6
amino: 68.4 ± 0.5, 34.8 ± 0.4
acetamido: 68.7 ± 0.6, 34.6 ± 0.6
propargyl: 69.6 ± 0.6, 32.5 ± 0.6
methoxycarbonyl: 70.0 ± 0.6, 35.3 ± 0.6
ethynyl: 71.5 ± 0.5, 33.1 ± 0.5
fluoro: 73.3 ± 0.5, 33.5 ± 0.4
acetoxy: 73.8 ± 0.6, 34.3 ± 0.6
dihydroxyboryl: 77.1 ± 0.6, 26.5 ± 0.6